Loss of methanethiol: 7 computed examples (electronic energies, gas phase; products apart; closed-shell steps only; machine-learned potential)

(barrier, reaction energy; kcal/mol)
CSC(C)C(=C=O)C(=O)Cl | C=CC(=C=O)C(=O)Cl.CS | 67.8 ± 2.1 | 23.1 ± 0.7
CSC(C)=C=C(O)OCO | CC#CC(=O)OCO.CS | 28.7 ± 0.7 | 1.4 ± 0.7
CC[C@@H](CO)[C@@](C)(N)SC | CCC(CO)C(C)=N.CS | 48.8 ± 0.7 | 17.0 ± 0.7
C=C[SiH2]C=C=C(N)SC | C=C[SiH2]C=C=C=N.CS | 62.2 ± 2.1 | 30.3 ± 0.6
CSC=C=CN | C#CC=N.CS | 52.1 ± 0.4 | 24.7 ± 0.4
CS[C@@H](C)[C@@](C)(O)P | C=CC(C)(O)P.CS | 70.7 ± 2.1 | 24.9 ± 0.6
CSC(C)(BO)C#CO | CC(BO)=C=C=O.CS | 40.9 ± 0.6 | 5.7 ± 0.6